Calculated reactions (electronic energies, gas phase)

{
  "reactant": "CCC1(Cl)NCC1(C)C",
  "reactions_kj_mol": [
    {
      "product": "CCC1=NCC1(C)C.Cl",
      "barrier": 77,
      "error": 3,
      "type": "loss of hydrogen chloride"
    },
    {
      "product": "C=C(C)CNC(Cl)CC",
      "barrier": 268,
      "error": 9
    }
  ]
}